Easiest reactions found, calculated (gas phase, no zero-point energy; relative to separate molecules; products apart, ions in contact; closed-shell steps only)

# CC(=O)OCC=N.[SiH4]

| product | barrier (kJ/mol) | reaction energy (kJ/mol) |
|---|---|---|
| CC(O[SiH3])OCC=N | 170 ± 3 | -101 ± 2 |
| CC(=O)OCCN[SiH3] | 190 ± 2 | -156 ± 2 |
| CC=O.N=CCO[SiH3] | 198 ± 2 | -50 ± 2 |

---

# SC1=C=NOCC1

| product | barrier (kJ/mol) | reaction energy (kJ/mol) |
|---|---|---|
| C=C(S)C#N.C=O | 6 ± 2 | -218 ± 2 |
| S=C1C=NOCC1 | 106 ± 2 | -186 ± 2 |

---

# C=CCC(=N)C(=O)OC

| product | barrier (kJ/mol) | reaction energy (kJ/mol) |
|---|---|---|
| C=CC.COC(=O)C#N | 192 ± 3 | 65 ± 3 |
| C#C.C=C(N)C(=O)OC | 306 ± 3 | 158 ± 3 |
| COC(=O)C1=NC(C)C1 | 363 ± 3 | 31 ± 3 |
| COC(=O)C1=NCCC1 | 364 ± 3 | -60 ± 3 |

---

# CC(C)(C)C(=O)CCPS

| product | barrier (kJ/mol) | reaction energy (kJ/mol) |
|---|---|---|
| CC(C)(C)C1(O)CCPS1 | 159 ± 3 | -16 ± 3 |
| C=C(O)C(C)(C)C.C=PS | 214 ± 3 | 138 ± 3 |
| CC(C)(C)C1CCP(S)O1 | 220 ± 3 | -86 ± 3 |
| CC(C)C.O=C1CCPS1 | 283 ± 3 | 5 ± 3 |
| CC(C)C.O=C=CCPS | 360 ± 3 | 129 ± 3 |

---

# N=CCC(=O)O.Oc1ccccc1

| product | barrier (kJ/mol) | reaction energy (kJ/mol) |
|---|---|---|
| N=CCC(O)(O)C1C=CC=CC1=O | 149 ± 4 | 68 ± 4 |
| N=CCC(=O)OC1C=CC(O)=CC1 | 230 ± 4 | 80 ± 4 |

---

# NC(N)(O)CCl

| product | barrier (kJ/mol) | reaction energy (kJ/mol) |
|---|---|---|
| N.NC(=O)CCl | 157 ± 2 | -12 ± 2 |
| NC1(O)C[NH2+]1.[Cl-] | 160 ± 2 | 142 ± 2 |
| NC(N)(Cl)CO | 203 ± 2 | 12 ± 2 |
| N=C(N)CCl.O | 207 ± 2 | 36 ± 2 |
| N.N=C(O)CCl | 223 ± 2 | 39 ± 2 |
| CCl.N=C(N)O | 310 ± 2 | 32 ± 2 |

---

# N#CCC(=N)c1ccc(C(F)(F)F)cc1

| product | barrier (kJ/mol) | reaction energy (kJ/mol) |
|---|---|---|
| N#C/C=C(/N)c1ccc(C(F)(F)F)cc1 | 231 ± 4 | -19 ± 4 |
| FC(F)(F)c1ccccc1.N#CCC#N | 437 ± 4 | 56 ± 4 |

---

# C#CN(C)C(=N)N=C

| product | barrier (kJ/mol) | reaction energy (kJ/mol) |
|---|---|---|
| CN=C=CCN=C=N | 141 ± 2 | -62 ± 2 |
| C#CN=C.CN=C=N | 246 ± 2 | 88 ± 2 |
| C=C1C=NC(=N)N1C | 251 ± 3 | -224 ± 2 |

---

# C/C(O)=C/CF.CC1=CN1[SiH3]

| product | barrier (kJ/mol) | reaction energy (kJ/mol) |
|---|---|---|
| C/C(=C/CF)OC1(C)CN1[SiH3] | 25 ± 3 | -240 ± 3 |

---

# CC12CCC=C1CCN2

| product | barrier (kJ/mol) | reaction energy (kJ/mol) |
|---|---|---|
| C=NC1(C)CCCC1=C | 293 ± 3 | 42 ± 3 |
| CC12CCC=C1[CH-]C[NH2+]2 | 306 ± 3 | 225 ± 3 |
| CC/C=C1/CCN=C1C | 408 ± 3 | -1 ± 3 |
| C=NC1(C)CCC=C1C | 436 ± 3 | 31 ± 3 |
| C/C1=N/CC/C=C/CC1 | 482 ± 3 | 98 ± 3 |

---

# C=COC.N=CCc1ccncc1

| product | barrier (kJ/mol) | reaction energy (kJ/mol) |
|---|---|---|
| CO[C@@H]1C[C@H]2C=N[C@@H]1C=C2CC=N | 154 ± 4 | -15 ± 4 |
| COCCN/C=C/c1ccncc1 | 198 ± 4 | -79 ± 4 |

---

# CCC=N.CS

| product | barrier (kJ/mol) | reaction energy (kJ/mol) |
|---|---|---|
| CCC(N)SC | 119 ± 2 | -80 ± 2 |
| CC.CSC=N | 334 ± 2 | -16 ± 2 |
| CCC(S)NC | 335 ± 2 | -51 ± 2 |